Calculated reactions (electronic energies, gas phase; relative to separate molecules; closed-shell steps only; from a machine-learned potential)

reaction, barrier (kJ/mol)
NC1=C(F)NNCO1>>C=N.N=C(F)C(N)=O,87 ± 2
C[C@H]1CC(O)(O)[C@@H]1N>>C[C@H]1CC(=O)[C@@H]1N.O,183 ± 2
C[C@H]1CC(O)(O)[C@@H]1N>>CC(C)C(N)C(=O)O,275 ± 2
C[C@H]1CC(O)(O)[C@@H]1N>>CC(CN)CC(=O)O,292 ± 2
C[C@H]1CC(O)(O)[C@@H]1N>>C[C@H]1C=C(O)[C@@H]1N.O,313 ± 2
C[C@H]1CC(O)(O)[C@@H]1N>>CC(C=N)C[C]O.O,324 ± 2
COC=C(O)O.C[Si](C)(C)C#N>>COC(C(=N)[Si](C)(C)C)C(=O)O,83 ± 4
COC=C(O)O.C[Si](C)(C)C#N>>COC(/N=C/[Si](C)(C)C)C(=O)O,165 ± 4
COC=C(O)O.C[Si](C)(C)C#N>>COC(C)C(O)(O)C1=N[Si]1(C)C,388 ± 4
C=CC(CC)(N=C=N)C(=C)F>>C=C[C@]1(CC)N(C#N)[C@]1(C)F,204 ± 3
C=CC(CC)(N=C=N)C(=C)F>>C=C(F)[C@]1(CC)[C@@H](C)N1C#N,224 ± 3
C=CC(CC)(N=C=N)C(=C)F>>C=C.C=C/C(=N\C=N)C(=C)F,256 ± 3
C=CC(CC)(N=C=N)C(=C)F>>C=CC(CC)(NC#N)C(=C)F,341 ± 3
CCOC(C)(O)C1=CCOC1>>CC(=O)C1=CCOC1.CCO,183 ± 2
CCOC(C)(O)C1=CCOC1>>C=C(OCC)C1=CCOC1.O,287 ± 2
CCOC(C)(O)C1=CCOC1>>C=C(CC=O)C(C)(O)OCC,292 ± 9
CCOC(C)(O)C1=CCOC1>>C=C.CC(O)(O)C1=CCOC1,304 ± 2
CCOC(C)(O)C1=CCOC1>>C.CCOC(=O)C1=CCOC1,329 ± 2
CCOC(C)(O)C1=CCOC1>>C/C(O)=C1/COCC1C.C=O,386 ± 2
NN=C=NOCC=O>>N#CN=[NH2+].O=CC[O-],86 ± 9
C=C(C)NC(=O)O[SiH3]>>C=C(C)N=C=O.O[SiH3],235 ± 2
C=C(C)NC(=O)O[SiH3]>>CC(C)=NC(=O)O[SiH3],288 ± 2
C=C(C)NC(=O)O[SiH3]>>C#CC.N=C(O)O[SiH3],312 ± 2
C=C(C)NC(=O)O[SiH3]>>C=C(C)NC=O.O=[SiH2],312 ± 2
C=C(C)NC(=O)O[SiH3]>>C=C1CC(O)(O[SiH3])N1,355 ± 2
C=C(C)NC(=O)O[SiH3]>>C.C=C=NC(=O)O[SiH3],439 ± 2
CC1=CC1(F)S.O=C(F)C1=CNO1>>C[C@H]1[C@H]([C@@]2(C(=O)F)C=NO2)[C@@]1(F)S,98 ± 4